Calculated reactions, lowest barriers found (gas phase, no zero-point energy; relative to separate molecules; closed-shell steps only; from a machine-learned potential, ±0.8 kcal/mol)

**C1=COCCO1.N=C(N)CCO**
- N=C(CCO)NC1COCCO1: barrier 64.4 kcal/mol, energy change -20.1 kcal/mol

---

**C=C=CC(=N)Cl.CP(O)C(P)S**
- C/C(=C\C(=N)Cl)OP(C)C(P)S: barrier 55.3 kcal/mol, energy change -31.0 kcal/mol
- C=C(/C=C(\N)Cl)CP(O)C(P)S: barrier 56.6 kcal/mol, energy change -33.6 kcal/mol